Computed reactant, transition state and product (gas phase, no zero-point energy; ±0.6 kcal/mol)

FC1=NC/C(=C/Cl)SC1 → C=C(F)N1CC(=S)C1Cl ([3,3] sigmatropic shift)

Reactant (Å):
F -2.945 -0.051 -0.845
C -1.669 0.197 -0.540
N -0.812 0.172 -1.452
C 0.546 0.459 -0.993
C 0.980 -0.437 0.136
C 2.125 -1.120 0.070
Cl 2.670 -2.122 1.358
S -0.069 -0.550 1.531
C -1.434 0.477 0.906
H 0.608 1.502 -0.668
H 1.228 0.335 -1.831
H 2.780 -1.079 -0.784
H -2.311 0.232 1.498
H -1.197 1.532 1.043

Transition state (Å), 59 kcal/mol above it:
F -1.844 -1.499 -0.633
C -1.236 -0.332 -0.366
N -0.160 -0.135 -1.136
C 0.730 0.966 -0.716
C 1.290 0.127 0.408
C 1.489 -1.123 -0.235
Cl 1.473 -2.595 0.596
S 0.881 0.332 1.983
C -1.732 0.425 0.648
H 0.240 1.874 -0.379
H 1.422 1.181 -1.526
H 1.918 -1.179 -1.223
H -2.621 0.098 1.163
H -1.349 1.410 0.843

Product (Å), at 31 kcal/mol:
F -0.933 -1.735 -1.485
C -0.970 -0.520 -0.935
N 0.291 -0.128 -0.541
C 0.548 1.074 0.268
C 1.743 0.329 0.839
C 1.196 -0.958 0.232
Cl 0.405 -1.941 1.516
S 3.047 0.709 1.673
C -2.098 0.177 -0.861
H -0.220 1.264 1.026
H 0.757 1.975 -0.304
H 1.844 -1.625 -0.322
H -3.003 -0.221 -1.286
H -2.107 1.148 -0.392

Bond lengths, start to saddle to product (Å; atoms in order): S8–C9 1.82, 2.94, 5.76; N3–C6 3.55, 2.12, 1.45